Lowest calculated barriers found (electronic energies, gas phase; products apart; from a machine-learned potential)

COCN(N)C(Cl)C=O

| product | reaction energy (kcal/mol) | barrier (kcal/mol) | kind |
|---|---|---|---|
| CO/C=N\N.O/C=C/Cl | 18 ± 1 | 53 ± 1 |  |
| COC/N=C(\Cl)C=O.N | -10 ± 1 | 55 ± 1 | loss of ammonia |
| COC/N=C/C=O.NCl | 22 ± 1 | 57 ± 1 |  |
| COC/N=C/Cl.NC=O | -18 ± 1 | 64 ± 1 |  |
| COCN(N)/C(Cl)=C\O | 9 ± 1 | 76 ± 1 | [1,3] hydrogen shift |
| CO[CH-]N([NH3+])C(Cl)C=O | 76 ± 1 | 77 ± 1 | [1,3] hydrogen shift |


C=C(C)C=C=CO

| product | reaction energy (kcal/mol) | barrier (kcal/mol) | kind |
|---|---|---|---|
| CC1=C/C(=C\O)C1 | -5 ± 1 | 39 ± 1 | ring closure (ring of 4) |
| C=C(C)/C=C/C=O | -26 ± 1 | 46 ± 1 | [1,3] hydrogen shift |
| C=C(C)/C=C\C=O | -20 ± 1 | 49 ± 1 | [1,3] hydrogen shift |
| CC(C)=CC#CO | 6 ± 1 | 51 ± 1 | [1,5] hydrogen shift |
| C=C(C)/C=C\[C]O | 35 ± 1 | 63 ± 1 | [1,2] hydrogen shift |
| C#C/C=C(/C)CO | 3 ± 1 | 75 ± 1 | [1,5] shift of a group |


O=CC1(OC(=O)O)CS1

| product | reaction energy (kcal/mol) | barrier (kcal/mol) | kind |
|---|---|---|---|
| O=C1CSC1O.O=C=O | -9 ± 1 | 22 ± 1 | loss of carbon dioxide |
| O=CC(=O)CSC(=O)O | -5 ± 1 | 45 ± 1 |  |
| O=C/C(=C\S)OC(=O)O | 0 ± 1 | 55 ± 2 |  |
| O=C(O)OC1CS1.[C-]#[O+] | 1 ± 1 | 68 ± 1 | loss of carbon monoxide |
| O=C1O[C@H](O)O[C@]12CS2 | 1 ± 1 | 74 ± 1 |  |


C=CCC/[Si-]=[S+]/O

| product | reaction energy (kcal/mol) | barrier (kcal/mol) | kind |
|---|---|---|---|
| C=CCC[Si-]1[OH+]S1 | 7 ± 1 | 15 ± 1 | ring closure (ring of 3) |
| C=C[C@H]1C[Si@H]1SO | 3 ± 1 | 25 ± 1 |  |
| C=CCC/[S+]=[Si-]/O | -53 ± 1 | 45 ± 1 |  |


C[C@H]1N=C(F)N=C[C@@]1(N)Br

| product | reaction energy (kcal/mol) | barrier (kcal/mol) | kind |
|---|---|---|---|
| Br.CC1N=C(F)N=CC1=N | 17 ± 1 | 21 ± 1 | loss of hydrogen bromide |
| CC1C(N)=CN=C(F)N1Br | 24 ± 1 | 31 ± 1 | [1,5] shift of a group |
| CC1=NC(F)=NCC1(N)Br | -5 ± 1 | 44 ± 1 | [1,5] hydrogen shift |
| C/C=N/C(F)=N\C=C(\N)Br | 18 ± 1 | 48 ± 1 | ring opening |
| C[C@H]1NC(F)=N[C@@H]2N[C@]12Br | 13 ± 1 | 50 ± 1 |  |
| C[C@H]1N=C(F)N[C@@H]2N[C@@]21Br | 13 ± 1 | 69 ± 1 |  |
| C[C@H]1N[C@@]2(F)N=C[C@]1(Br)N2 | 9 ± 1 | 75 ± 1 |  |


CCC(=N)N(C)C(C)(N)F

| product | reaction energy (kcal/mol) | barrier (kcal/mol) | kind |
|---|---|---|---|
| CCC(=N)N(C)C(C)=N.F | 9 ± 1 | 30 ± 1 | loss of hydrogen fluoride |
| C/C=C(/N)N(C)C(C)(N)F | 7 ± 1 | 79 ± 1 | [1,3] hydrogen shift |
| C=C(F)N(C)C(=N)CC.N | 25 ± 1 | 80 ± 1 | loss of ammonia |